Computed reactions, easiest found (gas phase, no zero-point energy; reactants and products apart; closed-shell steps only; machine-learned potential, ±0.8 kcal/mol)

Start: Clc1ccc(C2C=CCC2)cc1.N

| product | reaction energy (kcal/mol) | barrier (kcal/mol) | kind |
|---|---|---|---|
| N[C@@H]1CC[C@@H](c2ccc(Cl)cc2)C1 | -13.8 | 58.1 | addition |
| N[C@@H]1CC(Cl)=CC=C1[C@H]1C=CCC1 | +16.9 | 69.0 | addition |

* * *

Start: ClCC1C=CCC1.FB(F)F

| product | reaction energy (kcal/mol) | barrier (kcal/mol) | kind |
|---|---|---|---|
| F.FB(F)C1=CC(CCl)CC1 | +26.7 | 52.2 |  |
| FB(F)[C@@H]1C[C@H](F)C[C@H]1CCl | +17.2 | 53.0 |  |
| FB(F)[C@@H]1CC[C@H](F)[C@H]1CCl | +17.9 | 59.4 |  |

* * *

Start: CC(=O)C1C=CCC1.FB(F)F

| product | reaction energy (kcal/mol) | barrier (kcal/mol) | kind |
|---|---|---|---|
| CC(=O)[C@@H]1CC[C@@H](F)[C@H]1B(F)F | +16.0 | 35.7 |  |